Calculated start, saddle point and product (electronic energies, gas phase; ±0.6 kcal/mol)

C=C1C[C@@]2(CO)C[C@@]12N → CC1=C(N)C/C(=C/O)C1

Start (Å)
C -1.351 -2.171 -1.120
C -0.549 -1.191 -0.717
C 0.909 -1.133 -0.267
C 0.641 0.280 0.262
C 1.126 0.855 1.545
O 2.488 1.268 1.482
C 0.200 1.135 -0.887
C -0.811 0.207 -0.270
N -1.993 0.746 0.300
H -2.410 -1.998 -1.256
H -0.973 -3.165 -1.311
H 1.121 -1.851 0.524
H 1.669 -1.212 -1.044
H 0.476 1.685 1.834
H 1.088 0.106 2.335
H 2.572 1.863 0.734
H 0.577 0.948 -1.885
H 0.015 2.172 -0.642
H -2.474 0.053 0.858
H -2.632 1.079 -0.409

Saddle point (Å), 40 kcal/mol above the start
C -0.739 -1.633 0.539
C -0.414 -0.957 -0.664
C 1.093 -0.755 -0.886
C 1.014 0.573 -0.183
C 0.949 0.461 1.226
O 2.016 -0.216 1.870
C 0.042 1.373 -1.024
C -1.005 0.286 -0.894
N -2.256 0.614 -0.480
H -1.732 -1.517 0.960
H -0.281 -2.591 0.747
H 1.685 -1.502 -0.367
H 1.380 -0.685 -1.931
H 0.579 1.315 1.790
H 0.021 -0.590 1.292
H 2.803 0.320 1.760
H 0.410 1.570 -2.029
H -0.309 2.298 -0.569
H -2.885 -0.129 -0.234
H -2.683 1.440 -0.858

Product (Å), -35 kcal/mol from the start
C -1.209 -2.284 0.021
C -0.598 -0.924 0.008
C 0.862 -0.718 0.309
C 1.036 0.775 0.162
C 2.193 1.418 0.265
O 3.354 0.734 0.542
C -0.296 1.427 -0.128
C -1.216 0.244 -0.225
N -2.579 0.475 -0.434
H -2.254 -2.275 -0.289
H -0.671 -2.959 -0.647
H 1.128 -1.057 1.316
H 1.512 -1.271 -0.378
H 2.283 2.490 0.145
H -1.168 -2.723 1.020
H 4.083 1.352 0.546
H -0.290 2.008 -1.056
H -0.623 2.099 0.670
H -3.098 -0.351 -0.687
H -2.759 1.215 -1.094

Changing bonds at start, saddle and product (Å; atoms numbered as listed): C4–C8 1.55, 2.16, 2.35; C5–H15 1.09, 1.40, 5.39; C1–H15 4.80, 1.49, 1.09


BN1O[C@H]2S[C@H]2[C@]1(F)CN → BN1OC(S)=CC1(F)CN

Start (Å)
B 0.005 -2.446 0.698
N -0.433 -1.144 0.541
O -1.798 -0.811 0.716
C -1.817 0.523 1.119
S -0.855 1.002 2.578
C -0.533 1.170 0.803
C 0.304 0.066 0.205
F 1.552 -0.010 0.774
C 0.491 0.212 -1.293
N 1.171 1.464 -1.586
H 1.153 -2.637 0.470
H -0.775 -3.274 1.023
H -2.788 0.966 0.970
H -0.448 2.157 0.377
H 1.008 -0.690 -1.636
H -0.500 0.224 -1.750
H 2.130 1.419 -1.267
H 1.196 1.629 -2.583

Saddle point (Å), 58 kcal/mol above the start
B -0.703 -2.320 -0.015
N -0.514 -1.062 0.539
O -1.229 -0.700 1.713
C -1.486 0.699 1.578
S -1.865 1.466 3.127
C -0.403 1.197 0.704
C 0.351 0.030 0.196
F 1.551 -0.083 0.930
C 0.754 0.070 -1.264
N 1.552 1.269 -1.483
H -0.036 -2.598 -0.955
H -1.513 -3.035 0.470
H -2.462 0.850 1.067
H -0.243 2.216 0.401
H 1.268 -0.865 -1.500
H -0.148 0.126 -1.871
H 2.442 1.177 -1.012
H 1.745 1.382 -2.467

Product (Å), -3 kcal/mol from the start
B -0.243 -2.511 0.335
N -0.403 -1.154 0.569
O -1.408 -0.742 1.494
C -1.420 0.616 1.414
S -2.681 1.313 2.396
C -0.485 1.128 0.613
C 0.340 -0.001 0.119
F 1.600 0.008 0.755
C 0.636 -0.028 -1.369
N 1.377 1.175 -1.717
H 0.623 -2.819 -0.414
H -0.970 -3.270 0.878
H -2.215 2.558 2.269
H -0.302 2.158 0.371
H 1.153 -0.963 -1.596
H -0.316 -0.025 -1.897
H 2.314 1.122 -1.340
H 1.461 1.252 -2.720

Bond lengths, start to saddle to product (Å; atoms in order): C4–H13 1.08, 1.11, 2.27; S5–C6 1.81, 2.84, 2.84; S5–H13 2.51, 2.23, 1.34


C[SiH2]N/C(C)=C(/C)N → CC1=C(C)N[SiH](C)N1.[H][H] (loss of hydrogen)

Start (Å)
C -1.916 -2.858 0.477
Si -0.381 -1.797 0.692
N -0.819 -0.390 -0.230
C -0.128 0.801 -0.443
C -0.870 1.803 -1.269
C 1.100 0.976 0.073
C 1.976 2.182 -0.051
N 1.604 -0.150 0.818
H -2.812 -2.357 0.849
H -2.083 -3.120 -0.569
H -1.807 -3.790 1.033
H 0.732 -2.606 0.157
H -0.241 -1.593 2.148
H -1.728 -0.410 -0.658
H -1.801 2.083 -0.774
H -0.294 2.705 -1.448
H -1.129 1.368 -2.235
H 2.245 2.563 0.936
H 2.911 1.933 -0.562
H 1.504 2.993 -0.599
H 1.844 0.114 1.767
H 2.448 -0.521 0.396

Saddle point (Å), 46 kcal/mol above the start
C -1.311 -2.889 0.280
Si -0.319 -1.398 0.850
N -1.117 -0.136 -0.047
C -0.366 1.008 -0.371
C -1.019 2.057 -1.202
C 0.896 0.990 0.090
C 1.972 2.010 -0.049
N 1.188 -0.232 0.777
H -2.374 -2.712 0.468
H -1.182 -3.089 -0.785
H -1.015 -3.779 0.835
H 1.107 -2.405 0.364
H -0.438 -1.482 2.329
H -1.996 -0.247 -0.520
H -1.920 2.425 -0.709
H -0.357 2.898 -1.382
H -1.319 1.648 -2.169
H 2.336 2.331 0.929
H 2.826 1.605 -0.596
H 1.618 2.893 -0.575
H 1.685 -0.111 1.652
H 1.462 -1.454 0.339

Product (Å), -5 kcal/mol from the start
C -0.847 -2.719 0.337
Si -0.764 -0.993 1.007
N -1.571 0.201 0.061
C -0.699 1.267 -0.282
C -1.253 2.399 -1.071
C 0.567 1.064 0.127
C 1.769 1.914 -0.089
N 0.742 -0.175 0.802
H -1.871 -3.094 0.395
H -0.522 -2.755 -0.703
H -0.220 -3.393 0.924
H 2.817 -3.916 -0.147
H -1.221 -1.080 2.419
H -2.555 0.364 -0.045
H -2.078 2.878 -0.538
H -0.498 3.156 -1.263
H -1.642 2.053 -2.032
H 2.218 2.204 0.863
H 2.527 1.375 -0.659
H 1.520 2.823 -0.631
H 1.586 -0.286 1.331
H 2.352 -3.358 -0.299

Changing bonds at start, saddle and product (Å; atoms numbered as listed): Si2–H12 1.48, 1.81, 4.76; N8–H22 1.01, 1.33, 3.73; Si2–N8 2.58, 1.91, 1.72; H12–H22 2.71, 1.02, 0.74